Computed reactions, easiest found (electronic energies, gas phase; machine-learned potential, ±3 kJ/mol)

reaction, reaction energy, barrier (kJ/mol)
N[C@@]12NCC[C@@H]1[C@H](F)O2>>N=C1NCC[C@@H]1[C@@H](O)F,-75,60
N[C@@]12NCC[C@@H]1[C@H](F)O2>>NC(=O)NCC/C=C\F,-50,203